Calculated relative energies of isomers, kJ/mol (gas phase, no zero-point energy; best shapes found)

NCCCCNC=O < NC[C@H]1CCN[C@@H]1O < NCCC(C=O)CN < [NH3+]C[C-]1CCNC1O < NC[C-]1CC[NH2+]C1O < NC[C@H]1[CH-]C[NH2+][C@@H]1O
0, 43 ± 2, 70 ± 2, 303 ± 2, 319 ± 2, 333 ± 2

CS/C(=C/C=O)C(N)=O < CSC1=CCONC1=O < CSC1=CCON=C1O < CSC(=C=O)/C=C\ON < C=C/C(=[S+]/C)C(=O)N[O-]
0, 167 ± 3, 194 ± 3, 278 ± 3, 318 ± 9

C=C(C)/C(O)=C(\N)C=O < C=C(C)C(=O)/C(N)=C\O < CC1=C([O-])C(=[NH2+])C(O)C1 < CC(C)=C(O)C(=N)C=O
0, 2 ± 3, 12 ± 3, 15 ± 3

CC1=NC[C@](C)(N)[C@]1(C)CN < C/N=C(/C)C(C)(CN)C(C)=N < CC1=[NH+][CH-][C@](C)(N)[C@]1(C)CN
0, 98 ± 3, 176 ± 3

CN/N=C(\Cl)CC(=C=S)CN < C/N=N/[C@]1(Cl)C[C@]1(C=S)CN < CNN/C(Cl)=C/C(=C=S)CN
0, 49 ± 3, 55 ± 3

CC1(F)CC=CO1 < C=C(F)CCC=O < F[C@@]12C[C@@H](CO1)C2 < OCC1C=C(F)C1
0, 47 ± 2, 93 ± 2, 128 ± 2

CCC(C)(CC=O)NC < CC[C@]1(C)C[C@H](O)N1C < CCC(C)(/C=C/O)NC
0, 22 ± 3, 37 ± 3

CSC(=O)/N=C\C(C)=C=O < CSC(=O)NC1=C(C)C1=O < CSC(=O)/N=C1C(C)=C\1O
0, 46 ± 3, 110 ± 3

O=C=C/C(=C\O)CO < O=CC(=C=CO)CO < OC#C/C(=C\O)CO
0, 69 ± 1, 116 ± 1

CSCC1(C)CN=CN1 < CC1=CSCC(N)NC1 < CS/C=C(/C)C/N=C\N < CSCC1(C)CN1C=N
0, 31 ± 3, 46 ± 3, 110 ± 3